Computed reactant, transition state and product (electronic energies, gas phase; ±0.8 kcal/mol)

C=C=N/C(=C\CN)OC(=C)C → C=C(CC(C)=O)N=C=CCN ([3,3] sigmatropic shift)

Reactant (Å):
C -0.40 2.84 1.66
C -0.59 1.57 1.41
N -0.79 0.37 1.26
C -0.70 -0.26 0.01
C -0.94 -1.56 -0.15
C -1.32 -2.49 0.96
N -0.29 -3.54 1.08
O -0.42 0.54 -1.07
C 0.89 0.95 -1.22
C 1.91 0.43 -0.54
C 0.97 2.02 -2.25
H -1.22 3.53 1.63
H 0.60 3.19 1.90
H -0.84 -1.96 -1.15
H -2.32 -2.90 0.76
H -1.36 -1.94 1.89
H -0.26 -4.09 0.24
H -0.54 -4.17 1.83
H 1.78 -0.36 0.19
H 2.91 0.81 -0.72
H 0.54 1.68 -3.19
H 2.01 2.31 -2.42
H 0.41 2.89 -1.92

Transition state (Å), 23.2 kcal/mol above it:
C 0.60 2.45 1.58
C 0.32 1.27 1.02
N -0.48 0.28 0.99
C -0.72 -0.39 -0.16
C -1.34 -1.58 -0.29
C -1.79 -2.36 0.90
N -0.74 -3.31 1.29
O -0.26 0.20 -1.36
C 0.85 0.93 -1.26
C 1.75 0.73 -0.24
C 0.92 2.04 -2.25
H -0.13 2.89 2.25
H 1.55 2.94 1.44
H -1.44 -1.99 -1.28
H -2.75 -2.84 0.68
H -1.95 -1.68 1.74
H -0.57 -3.96 0.54
H -1.05 -3.85 2.09
H 1.83 -0.24 0.23
H 2.61 1.38 -0.20
H 0.87 1.63 -3.26
H 1.85 2.59 -2.14
H 0.08 2.71 -2.12

Product (Å), at -16.3 kcal/mol:
C 0.25 2.65 1.24
C 0.06 1.45 0.68
N -1.19 0.81 0.88
C -1.37 -0.37 0.58
C -1.63 -1.63 0.34
C -1.35 -2.70 1.35
N -0.05 -3.33 1.08
O 0.06 0.04 -2.22
C 0.71 0.89 -1.65
C 1.08 0.75 -0.18
C 1.16 2.15 -2.33
H -0.54 3.11 1.82
H 1.19 3.16 1.13
H -1.97 -1.89 -0.66
H -2.18 -3.41 1.34
H -1.31 -2.26 2.35
H -0.04 -3.68 0.13
H 0.08 -4.13 1.69
H 1.12 -0.31 0.07
H 2.06 1.20 -0.00
H 0.72 2.22 -3.32
H 2.25 2.13 -2.41
H 0.90 3.02 -1.73

Bond lengths, start to saddle to product (Å; atoms in order): C4-O8 1.37, 1.42, 3.17; C2-C10 3.37, 1.98, 1.51